Calculated start, saddle point and product (electronic energies, gas phase; from a machine-learned potential, ±0.6 kcal/mol)

C=CC1SNC=C1Br → C=C/C=C(Br)\C=[NH+]/[S-] (ring opening)

Start (Å)
C 0.20 1.94 0.77
C 1.07 0.93 0.78
C 0.73 -0.51 0.50
S 1.31 -1.01 -1.17
N -0.28 -0.79 -1.88
C -1.22 -0.91 -0.85
C -0.74 -0.80 0.39
Br -1.81 -0.81 1.93
H 0.53 2.95 0.95
H -0.85 1.78 0.58
H 2.12 1.13 0.96
H 1.22 -1.16 1.22
H -0.41 -1.48 -2.60
H -2.26 -1.04 -1.12

Saddle point (Å), 25.7 kcal/mol above the start
C 0.37 2.01 0.49
C 1.11 0.91 0.69
C 0.54 -0.42 0.90
S 1.37 -0.95 -1.36
N -0.28 -0.96 -1.69
C -1.21 -0.80 -0.74
C -0.80 -0.70 0.57
Br -1.96 -1.42 1.90
H 0.83 2.97 0.36
H -0.71 1.96 0.47
H 2.19 0.99 0.74
H 0.97 -0.99 1.72
H -0.57 -1.40 -2.55
H -2.24 -0.96 -1.03

Product (Å), +11.9 kcal/mol from the start
C 0.53 1.88 0.12
C 1.09 0.83 0.73
C 0.32 -0.23 1.37
S 1.32 -0.96 -1.76
N -0.33 -0.86 -1.63
C -1.14 -0.80 -0.59
C -0.72 -0.85 0.78
Br -1.81 -2.01 1.83
H 1.14 2.66 -0.31
H -0.54 1.99 0.07
H 2.17 0.78 0.82
H 0.58 -0.51 2.38
H -0.82 -0.86 -2.52
H -2.20 -0.84 -0.82

Bond lengths, start to saddle to product (Å; atoms in order): C3–S4 1.84, 2.46, 3.36


CC/C(Cl)=C(/CS)PC → C=C(PC)C(S)(Cl)CC ([1,3] shift of a group)

Start (Å)
C -0.57 -1.98 -2.05
C -0.76 -1.56 -0.59
C -0.95 -0.08 -0.45
Cl -2.56 0.41 -0.93
C -0.05 0.84 -0.07
C -0.37 2.31 0.02
S -0.46 2.75 1.79
P 1.70 0.45 0.36
C 1.52 -0.36 2.01
H -0.49 -3.06 -2.12
H -1.41 -1.66 -2.65
H 0.34 -1.54 -2.46
H -1.63 -2.05 -0.17
H 0.11 -1.86 -0.00
H 0.44 2.88 -0.42
H -1.31 2.55 -0.47
H -0.27 4.06 1.64
H 1.84 -0.72 -0.41
H 0.75 -1.13 2.02
H 1.28 0.40 2.74
H 2.48 -0.81 2.27

Saddle point (Å), 51.5 kcal/mol above the start
C -0.75 -2.10 -1.59
C -0.89 -1.31 -0.29
C -0.92 0.16 -0.53
Cl -2.38 0.70 -1.28
C 0.20 1.02 -0.52
C 0.01 2.39 -0.56
S -1.18 1.64 1.72
P 1.92 0.46 -0.19
C 1.94 0.05 1.60
H -0.74 -3.17 -1.38
H -1.59 -1.90 -2.26
H 0.17 -1.84 -2.11
H -1.82 -1.59 0.21
H -0.07 -1.54 0.38
H 0.86 3.05 -0.46
H -0.95 2.82 -0.79
H -1.86 1.91 2.87
H 1.79 -0.85 -0.69
H 1.12 -0.59 1.92
H 1.88 0.98 2.17
H 2.89 -0.43 1.81

Product (Å), +4.0 kcal/mol from the start
C -0.83 -1.73 -1.39
C -0.99 -1.14 0.01
C -1.02 0.39 0.03
Cl -2.46 0.90 -0.96
C 0.26 1.04 -0.48
C 0.23 2.16 -1.22
S -1.26 1.01 1.72
P 1.95 0.42 -0.11
C 2.03 0.25 1.72
H -0.69 -2.81 -1.32
H -1.71 -1.54 -1.99
H 0.03 -1.32 -1.90
H -1.91 -1.50 0.47
H -0.17 -1.45 0.65
H 1.16 2.60 -1.54
H -0.69 2.63 -1.52
H -2.31 0.24 2.01
H 1.74 -0.95 -0.40
H 1.23 -0.34 2.16
H 2.03 1.24 2.17
H 2.99 -0.22 1.95

Bond lengths, start to saddle to product (Å; atoms in order): C6–S7 1.83, 2.68, 3.49; C3–S7 3.64, 2.71, 1.82


C=C1N[C@@H]1[C@@H](Cl)C#N → C=[C-]/[NH+]=C/C(Cl)C#N (ring opening)

Start (Å)
C -0.86 1.67 1.25
C -0.24 0.53 0.99
N 0.78 -0.34 1.41
C -0.02 -0.66 0.19
C 0.76 -0.59 -1.09
Cl 1.61 -2.14 -1.38
C -0.11 -0.30 -2.22
N -0.83 -0.05 -3.09
H -0.62 2.24 2.13
H -1.62 2.03 0.58
H 0.53 -0.91 2.21
H -0.75 -1.46 0.25
H 1.53 0.18 -1.00

Saddle point (Å), 48.3 kcal/mol above the start
C -0.59 1.85 2.12
C -0.54 0.75 1.40
N 0.17 -0.29 1.02
C -0.33 -0.48 -0.26
C 0.65 -0.66 -1.36
Cl 1.76 -2.05 -0.96
C -0.01 -0.93 -2.63
N -0.56 -1.13 -3.63
H 0.29 2.22 2.62
H -1.51 2.41 2.20
H 0.84 -0.87 1.52
H -1.35 -0.80 -0.37
H 1.32 0.19 -1.47

Product (Å), +31.1 kcal/mol from the start
C -1.12 1.66 2.15
C -0.36 0.61 1.90
N 0.35 0.27 0.82
C -0.10 -0.22 -0.35
C 0.82 -0.98 -1.19
Cl 0.97 -2.75 -0.67
C 0.39 -0.98 -2.59
N 0.04 -0.96 -3.69
H -1.17 2.49 1.44
H -1.70 1.73 3.05
H 1.35 0.24 0.96
H -1.16 -0.30 -0.48
H 1.84 -0.61 -1.13

Bond lengths, start to saddle to product (Å; atoms in order): C2–C4 1.45, 2.07, 2.42